Lowest calculated barriers found (gas phase, no zero-point energy; closed-shell steps only; machine-learned potential, ±0.04 eV)

reactant: CC#C[C@@H]1NC(=O)[C@H]1CC(=O)O
product: CC#CC(CCC(=O)O)N=C=O
barrier: 4.26 eV
reaction energy: -0.32 eV